Substituent effects on [R]C=CN(C)C with phosphaethene (addition), computed (gas phase, electronic energies; relative to separate molecules; lowest routes found; machine-learned potential)

R = cyanomethyl: C=P.CN(C)/C=C/CC#N → C=PC(CC#N)CN(C)C

barrier, kJ/mol
C=P.CN(C)/C=C/CC(=O)O → C=PC(CC(=O)O)CN(C)C: 118 ± 3
C=CN(C)C.C=P → C=PCCN(C)C: 119 ± 2
C=P.CN(C)/C=C/[Si](C)(C)C → C=PC(CN(C)C)[Si](C)(C)C: 132 ± 4
C=P.CN(C)/C=C/c1ccc(Cl)cc1 → C=PC(CN(C)C)c1ccc(Cl)cc1: 135 ± 4
C=P.CN(C)/C=C/CC#N → C=PC(CC#N)CN(C)C: 146 ± 3
C=P.CN(C)/C=C/C1CC1 → C=PC(CN(C)C)C1CC1: 146 ± 3
C=P.CN(C)/C=C/c1ccco1 → C=PC(CN(C)C)c1ccco1: 152 ± 4
C=P.CN(C)/C=C/C#N → C=PC(C#N)CN(C)C: 156 ± 3